Computed reactions and their energies (gas phase, electronic energies; reactants and products apart; closed-shell steps only; ±0.6 kcal/mol)

reaction, reaction energy (kcal/mol)
CC(C)C1CO1.NN>>CC(C)C(CO)NN,-30
NN.O=CC1CO1>>NN[C@@H](O)[C@@H]1CO1,-16
NN.O=CC1CO1>>NN[C@@H](O)[C@H]1CO1,-18
NN.O=CC1CO1>>NNC(C=O)CO,-35
NN.O=CC1CO1>>NO[C@@H](N)[C@H]1CO1,-4
NN.O=CC1CO1>>C1CO1.NNC=O,-15
NN.OB(O)C1CO1>>NNCC(O)B(O)O,-25
NN.OB(O)C1CO1>>C1CO1.NN.O=BO,+29
NN.OB(O)C1CO1>>COC1OB1O.NN,+27
COC(=O)C1CO1.NN>>CO.NNC(=O)C1CO1,-5
COC(=O)C1CO1.NN>>COC(=O)C(CO)NN,-36